Calculated reactions, lowest barriers found (gas phase, electronic energies; reactants and products apart; closed-shell steps only; ±3 kJ/mol)

From C#[N+][O-].COc1ccc(CC(N)=O)cc1

| product | reaction energy (kJ/mol) | barrier (kJ/mol) |
|---|---|---|
| C#N.COc1ccc(CC(=[NH2+])O[O-])cc1 | +146 | 239 |

From C#[N+][O-].CC(=O)NCO

| product | reaction energy (kJ/mol) | barrier (kJ/mol) |
|---|---|---|
| CC1(NCO)OC=NO1 | -97 | 76 |
| CC(=O)NCO/C=N\O | -113 | 115 |
| C#N.CC(=O)[NH+]([O-])CO | +57 | 220 |
| C=O.[CH]N(O)NC(C)=O | +225 | 288 |